Calculated reactions (gas phase, no zero-point energy; reactants and products apart)

CO[C@H](F)[C@@H](C)C(=[O:1])[O:2][CH2:3][OH:4]>>CO[C@H](F)[C@@H](C)C([OH:1])=[O:2].[CH2:3]=[O:4]
broken O2–C3, O4–H5; formed O1–H5
Ea = 24 ± 1 kcal/mol, ΔE = 17 ± 1 kcal/mol

* * *

C(C=[CH2:4])=[CH2:3].CC(C)(C)[C:2](C)=[CH2:1]>>CC(C)(C)[C:2]1(C)[CH2:1][CH2:4]C=C[CH2:3]1
formed C1–C4, C2–C3
Ea = 28 ± 1 kcal/mol, ΔE = -39 ± 1 kcal/mol

C(C=[CH2:3])=[CH2:2].C=C(C)C(C)(C)[CH3:1]>>C=C(C)C(C)(C)[CH2:1][CH2:2]/C=C\[CH3:3]
broken C1–H4; formed C1–C2, H4–C3
Ea = 58 ± 2 kcal/mol, ΔE = -19 ± 1 kcal/mol

* * *

C(=[CH2:3])[OH:4].C/[CH:2]=[CH:1]/c1ccccc1>>C[CH2:2][CH:1](c1ccccc1)[CH2:3]C=[O:4]
broken O4–H5; formed C1–C3, C2–H5
Ea = 28 ± 1 kcal/mol, ΔE = -28 ± 1 kcal/mol

C(=[CH:1]\c1ccccc1)/[CH3:2].O[CH:4]=[CH2:3]>>O[C@H:4]([C@@H:1](C=[CH2:2])c1ccccc1)[CH3:3]
broken C2–H5; formed C1–C4, H5–C3
Ea = 34 ± 1 kcal/mol, ΔE = -19 ± 1 kcal/mol

C/C=C/c1c[cH:2]cc[cH:1]1.O[CH:4]=[CH2:3]>>C/C=C/C1=C[C@H:2]2C=C[C@@H:1]1[C@@H:4](O)[CH2:3]2
formed C1–C4, C2–C3
Ea = 38 ± 1 kcal/mol, ΔE = 0 ± 1 kcal/mol

C/[CH:2]=[CH:1]/c1ccccc1.C=C[OH:3]>>C=C[O:3][CH:1](c1ccccc1)[CH2:2]C
broken O3–H4; formed C1–O3, C2–H4
Ea = 50 ± 1 kcal/mol, ΔE = -14 ± 1 kcal/mol